Loss of hydrogen cyanide: 10 computed examples (gas phase, no zero-point energy; products apart; closed-shell steps only)

barrier, reaction energy in kcal/mol
C=N[C@H](N=S)[C@H](N)CC>>C#N.CCC(N)/C=N/S  23.5 ± 2.1  -14.1 ± 2.1
C/C(=C/F)C(=O)OC=N>>C#N.C/C(=C/F)C(=O)O  25.2 ± 0.6  2.1 ± 0.6
C#CC(C)(N=C)C(C)(C)N>>C#N.C=C=C(C)C(C)(C)N  44.4 ± 0.7  0.8 ± 0.7
C=NC(=C=COC)CO>>C#N.COCC#CCO  46.2 ± 0.6  8.9 ± 0.6
C=NC1C=COC1>>C#N.C1=CCOC1  47.9 ± 0.6  5.8 ± 0.5
CC1=C(SC#N)CCC1>>C#N.C=C1CCCC1=S  53.0 ± 0.7  22.6 ± 0.6
C=NN(C)[C@](C)(CO)[C@@H](F)S>>C#N.CN[C@](C)(CO)[C@@H](F)S  59.2 ± 0.8  -13.1 ± 0.8
CCC(C)(C)NC=N>>C#N.CCC(C)(C)N  65.8 ± 0.6  15.4 ± 0.6
CC1=C(SC#N)CCC1>>C#N.CC1=CCCC1=S  70.6 ± 0.6  14.6 ± 0.6
N#COC1=C(C(=N)O)C1>>C#N.N=C(O)C1=CC1=O  73.1 ± 0.7  -12.6 ± 0.6